Calculated reaction energies (gas phase, electronic energies; products apart; ±0.03 eV)

Start: C[C@@]1(F)C[C@@H](Cl)C(=O)N1
  C=C1CC(Cl)C(=O)N1.F   ΔE 0.80 eV
  CC1=CC(Cl)C(=O)N1.F   ΔE 0.82 eV
  CC1=NC(=O)C(Cl)C1.F   ΔE 0.97 eV
  C[C@@]1(F)C[C@@H](Cl)C(O)=N1   ΔE 0.56 eV
  CC1(F)C=CC(=O)N1.Cl   ΔE 0.77 eV
  CC1(F)CC(Cl)=C(O)N1   ΔE 1.01 eV
  C=C(F)CC(Cl)C(=N)O   ΔE 1.45 eV
  C.O=C1N=C(F)CC1Cl   ΔE 1.30 eV

---

Start: CB(C)CC=C=S
  C=CC(=S)B(C)C   ΔE -0.34 eV
  CB1CC1C(C)=S   ΔE 0.51 eV
  CB(C)C1CC1=S   ΔE 0.38 eV
  CB1C[C@@H]2S[C@@H]2C1   ΔE -0.91 eV
  C=C=C=S.CBC   ΔE 1.95 eV
  CB(C)CC#CS   ΔE 0.45 eV
  CB(C)C1C=C1S   ΔE 1.21 eV